Calculated reactions and barriers (gas phase, electronic energies; products apart; closed-shell steps only; from a machine-learned potential)

CC/[CH:2]=C/C(CC=O)=[CH2:1] → CC[CH:2]1C=C(CC=O)[CH2:1]1 (ring closure (ring of 4)): formed C1–C2; activation energy 47.0 ± 0.4 kcal/mol; ΔE 10.7 ± 0.4 kcal/mol

CC/C=C/C(=[CH2:1])[CH2:2][CH:3]=O → CC/C=C/C([CH3:1])=[CH2:2].[O+]#[C-:3] (loss of carbon monoxide): broken C2–C3, C3–H4; formed C1–H4; activation energy 48.4 ± 0.4 kcal/mol; ΔE -0.8 ± 0.4 kcal/mol

CC/C=C/C(=[CH2:1])[CH2:2][CH:3]=[O:4] → CC/C=C/C1=[CH:2][CH2:3][O:4][CH2:1]1 (rearrangement): broken C2–H5; formed C1–O4, C3–H5; activation energy 72.1 ± 2.0 kcal/mol; ΔE 2.3 ± 0.4 kcal/mol

O=CCC(/C=[CH:2]/C[CH3:3])=[CH2:1] → O=CC/C(=C/[CH:2]1C[CH2:3]1)[CH3:1] (rearrangement): broken C3–H4; formed C1–H4, C2–C3; activation energy 74.7 ± 0.4 kcal/mol; ΔE 9.8 ± 0.4 kcal/mol

C=C(C[CH:3]=[O:4])/[CH:1]=C/[CH2:2]C → C=C1C[CH2:3][O:4][CH:1]1/C=[CH:2]/C (rearrangement): broken C2–H5; formed C1–O4, C3–H5; activation energy 83.7 ± 0.4 kcal/mol; ΔE 5.9 ± 0.4 kcal/mol

CC/C=[CH:2]/C(C[CH:3]=[O:4])=[CH2:1] → CCC=[C:2]=C1C[CH2:3][O:4][CH2:1]1 (rearrangement): broken C2–H5; formed C1–O4, C3–H5; activation energy 91.8 ± 0.4 kcal/mol; ΔE 18.5 ± 0.4 kcal/mol


C/C(=C/[CH3:1])C(NO)=[O:2] → C/C(C=[CH2:1])=C(\NO)[OH:2] ([1,5] hydrogen shift): broken C1–H3; formed O2–H3; activation energy 41.5 ± 0.6 kcal/mol; ΔE 20.3 ± 0.6 kcal/mol

C/C=C(/C)C(=[O:1])[NH:2]O → C/C=C(C)\C([OH:1])=[N:2]/O ([1,3] hydrogen shift): broken N2–H3; formed O1–H3; activation energy 45.2 ± 0.6 kcal/mol; ΔE 6.5 ± 0.6 kcal/mol


CC1=N[C@:1]2(C)[C@H](C)O[C@H:2]12 → CC1=[CH:2]OC(C)[C:1](C)=N1 (ring opening): broken C1–C2; activation energy 37.4 ± 2.1 kcal/mol; ΔE -29.7 ± 0.6 kcal/mol

CC1=N[C@:1]2(C)[C@H:2](C)[O:3][C@H:4]12 → C/C(=N/[C:1](C)=[CH:2]\C)[CH:4]=[O:3] (rearrangement): broken C1–C4, C2–O3; activation energy 49.9 ± 0.6 kcal/mol; ΔE -21.4 ± 0.6 kcal/mol

C[C:1]1=N[C@@:2]2(C)[C@@H]1O[C@H:3]2[CH3:4] → C[C@H:1]1N=[C:2](C)[C@@H]1O[CH:3]=[CH2:4] (rearrangement): broken C2–C3, C4–H5; formed C1–H5; activation energy 55.7 ± 0.6 kcal/mol; ΔE -1.2 ± 0.6 kcal/mol

CC1=N[C@:1]2(C)[C@H:2](C)[O:3][C@H:4]12 → CC1=N[C:1](C)=[CH:4]1.C[CH:2]=[O:3] (retro-[2+2] cycloaddition): broken C1–C2, O3–C4; activation energy 57.4 ± 0.7 kcal/mol; ΔE 35.0 ± 0.6 kcal/mol


B[CH2:1][C:2](CC)(CC)[Cl:3] → B[CH:1]=[C:2](CC)CC.[ClH:3] (loss of hydrogen chloride): broken C1–H4, C2–Cl3; formed Cl3–H4; activation energy 41.9 ± 0.6 kcal/mol; ΔE 14.4 ± 0.6 kcal/mol

CCC(Cl)(C[CH3:3])[CH2:2][BH2:1] → CCC(Cl)(C[CH2:3][BH2:1])[CH3:2] (rearrangement): broken B1–C2, C3–H4; formed B1–C3, C2–H4; activation energy 48.7 ± 0.6 kcal/mol; ΔE -0.3 ± 0.6 kcal/mol

CCC(Cl)([CH2:2][BH2:1])[CH2:3]C → CC[C@](Cl)([CH3:2])[C@@H:3](C)[BH2:1] (rearrangement): broken B1–C2, C3–H4; formed B1–C3, C2–H4; activation energy 73.7 ± 0.6 kcal/mol; ΔE 1.0 ± 0.6 kcal/mol